Isomers by computed energy, kcal/mol (electronic energies, gas phase; best shapes found; ±0.5 kcal/mol)

isomer,energy
CSC[C@H]1C[C@H](C)CO1,0
CSC[C@H]1C[C@@H](C)CO1,1
CSC/C=C/C(C)CO,10

isomer,energy
NC1CCSC1=O,0
CCSC(=O)C=N,17
NC1=C(O)SCC1,18
NC(C=O)CC=S,32
O[C@]12N[C@H]1CCS2,34
NC(=C=O)CCS,37
O=C1NC1CCS,43